Calculated reactions, lowest barriers found (gas phase, no zero-point energy; products apart)

reaction, barrier, reaction energy (kcal/mol)
NC[C@](Cl)(CO)C[C@@H](Br)CO -> Cl.N/C=C(/CO)CC(Br)CO | 48.8 ± 0.8 | 14.1 ± 0.8
NC[C@](Cl)(CO)C[C@@H](Br)CO -> C=C(Br)CC(Cl)(CN)CO.O | 75.1 ± 0.8 | 15.3 ± 0.8
NC[C@](Cl)(CO)C[C@@H](Br)CO -> C=O.NCC(Cl)(CO)CCBr | 98.8 ± 0.8 | 21.7 ± 0.8
NC[C@](Cl)(CO)C[C@@H](Br)CO -> C=O.NC[C@@H](Cl)C[C@@H](Br)CO | 100.0 ± 0.8 | 19.9 ± 0.8
NC[C@](Cl)(CO)C[C@@H](Br)CO -> C=N.OC[C@H](Cl)C[C@@H](Br)CO | 106.9 ± 0.8 | 22.8 ± 0.8
CCCC#C[C@H]1O[C@H]1C -> C=COC=C=CCCC | 51.0 ± 0.4 | 1.9 ± 0.4
CCCC#C[C@H]1O[C@H]1C -> CCCC1=C=CC(C)O1 | 61.6 ± 0.4 | 11.1 ± 0.4
CCCC#C[C@H]1O[C@H]1C -> C=CC(O)C#CCCC | 63.2 ± 0.4 | -6.3 ± 0.4
CCCC#C[C@H]1O[C@H]1C -> CCC=C=C=CC(C)O | 65.6 ± 0.4 | -3.3 ± 0.4